Calculated reactions and barriers (gas phase, electronic energies; closed-shell steps only; from a machine-learned potential)

C[C@@H]1NC[C@@H]([CH3:3])[C@@]1(C)[O:2][CH3:1] → C[C@@H]1NC[C@@H]([CH2:3][CH3:1])[C@@]1(C)[OH:2] (rearrangement): broken C1–O2, C3–H4; formed C1–C3, O2–H4; energy change -12.9 ± 0.7 kcal/mol, Ea = 103.7 ± 2.1 kcal/mol

CO[C@@:1]1(C)[C@@H](C)C[NH:2][C@@H:3]1C → CO[C@@H:1](C)[C@@H](C)C/[N:2]=[CH:3]/C (rearrangement): broken C1–C3, N2–H4; formed C1–H4; energy change 8.7 ± 0.7 kcal/mol, Ea = 105.0 ± 0.7 kcal/mol

CO[C@]1(C)[C@@H](C)[NH:3][CH2:2][C@@H:1]1C → CO[C@](C)([C@@H](C)[N:3]=[CH2:2])[CH2:1]C (rearrangement): broken C1–C2, N3–H4; formed C1–H4; energy change 11.4 ± 0.7 kcal/mol, Ea = 106.6 ± 0.7 kcal/mol